Easiest reactions found, calculated (electronic energies, gas phase; ±1.8 kJ/mol)

reaction, barrier, reaction energy (kJ/mol)
CO[C]CCc1ccccc1 -> c1ccc(CCC2CO2)cc1 | 138 | -191
CO[C]CCN -> CO[C@@H]1C[C@H]1N | 98 | -177